Calculated reactions, lowest barriers found (gas phase, no zero-point energy; products apart; closed-shell steps only; machine-learned potential)

**CCC(S)P(C=C(C)C)CC**
* C=C.CCC(S)/P=C/C(C)C, barrier 56.6 ± 0.8 kcal/mol; reaction energy 32.2 ± 0.8 kcal/mol  (loss of ethylene)
* C/C=C/P(C=C(C)C)CC.S, barrier 58.2 ± 0.8 kcal/mol; reaction energy 18.9 ± 0.8 kcal/mol  (loss of hydrogen sulfide)


**C/C(S)=C/S/C=C/F**
* C=CF.CC(=S)C=S, barrier 44.0 ± 0.6 kcal/mol; reaction energy 19.2 ± 0.6 kcal/mol
* CC(=S)[C@H]1SC[C@H]1F, barrier 44.3 ± 0.6 kcal/mol; reaction energy -6.3 ± 0.6 kcal/mol
* C#CS/C=C(/C)S.F, barrier 75.8 ± 0.6 kcal/mol; reaction energy 26.4 ± 0.6 kcal/mol  (loss of hydrogen fluoride)
* C#CF.CC(S)C=S, barrier 81.5 ± 0.6 kcal/mol; reaction energy 54.5 ± 0.6 kcal/mol
* C.F/C=C/SC=C=S, barrier 102.6 ± 0.6 kcal/mol; reaction energy 25.3 ± 0.6 kcal/mol  (loss of methane)


**C#CC(C#C)C(C)CO**
* C#C[C@H]1C(=C)OC[C@H]1C, barrier 57.6 ± 0.4 kcal/mol; reaction energy -29.6 ± 0.4 kcal/mol
* C#CC=C=C.C=CCO, barrier 57.9 ± 0.4 kcal/mol; reaction energy 22.9 ± 0.4 kcal/mol
* C#CC=C=C.C/C=C/O, barrier 57.9 ± 0.4 kcal/mol; reaction energy 17.4 ± 0.4 kcal/mol
* C#CC(C#C)CC.C=O, barrier 94.7 ± 0.4 kcal/mol; reaction energy 20.0 ± 0.4 kcal/mol  (loss of formaldehyde)


**C[C@]1(F)NSC[C@]1(N)O**
* CC1=NSCC1(N)O.F, barrier 37.3 ± 0.6 kcal/mol; reaction energy 5.7 ± 0.6 kcal/mol  (loss of hydrogen fluoride)
* CC1(F)NSCC1=O.N, barrier 40.5 ± 0.6 kcal/mol; reaction energy 13.9 ± 0.6 kcal/mol  (loss of ammonia)
* CC1(F)NSCC1=N.O, barrier 61.3 ± 0.6 kcal/mol; reaction energy 16.0 ± 0.6 kcal/mol  (loss of water)


**COCC(C)=C=C=C=S**
* C=[O+]C/C(C)=C/C#C[S-], barrier 38.9 ± 2.1 kcal/mol; reaction energy 32.8 ± 2.1 kcal/mol  ([1,5] hydrogen shift)
* CO/C=C(\C)C#CC=S, barrier 57.8 ± 0.6 kcal/mol; reaction energy -9.7 ± 0.6 kcal/mol  ([1,5] hydrogen shift)
* CO/C=C(\C)C1=C=C1S, barrier 58.1 ± 0.6 kcal/mol; reaction energy 22.1 ± 0.6 kcal/mol
* C=C(C#CC=S)COC, barrier 64.5 ± 0.6 kcal/mol; reaction energy -2.5 ± 0.6 kcal/mol  ([1,5] hydrogen shift)
* C=[O+]CC(C)=C=C=C[S-], barrier 65.4 ± 2.1 kcal/mol; reaction energy 45.9 ± 2.1 kcal/mol  ([1,7] hydrogen shift)
* C=C(C)C#CC(=S)OC, barrier 65.5 ± 0.6 kcal/mol; reaction energy -19.7 ± 0.6 kcal/mol  ([1,5] shift of a group)
* C=C(COC)C1=CC1=S, barrier 77.4 ± 2.1 kcal/mol; reaction energy 1.7 ± 0.6 kcal/mol


**CC1(C(N)=S)NO1**
* CC(=N)C(N)=S=O, barrier 36.0 ± 2.1 kcal/mol; reaction energy -22.6 ± 0.5 kcal/mol
* CC(=O)NC(N)=S, barrier 37.9 ± 2.1 kcal/mol; reaction energy -71.2 ± 0.5 kcal/mol
* C[C@]12ON1[C@@]2(N)S, barrier 52.3 ± 0.6 kcal/mol; reaction energy 36.7 ± 0.5 kcal/mol
* C=C(NO)C(N)=S, barrier 63.2 ± 0.5 kcal/mol; reaction energy -3.5 ± 0.5 kcal/mol


**C=C1CCONS1**
* C=C(CC=O)[SH]=N, barrier 36.9 ± 0.5 kcal/mol; reaction energy 5.5 ± 0.5 kcal/mol
* C=C1CCOS1=N, barrier 39.3 ± 2.1 kcal/mol; reaction energy -12.3 ± 0.5 kcal/mol  ([1,2] shift of a group)
* CC12CCON1S2, barrier 72.3 ± 0.6 kcal/mol; reaction energy -6.9 ± 0.5 kcal/mol
* C=CC(=C)SNO, barrier 77.0 ± 0.5 kcal/mol; reaction energy 8.9 ± 0.5 kcal/mol


**C/C(=C/Br)C(=O)C(C)(N)O**
* CC(=O)C(=O)/C(C)=C\Br.N, barrier 40.4 ± 0.7 kcal/mol; reaction energy 11.0 ± 0.7 kcal/mol  (loss of ammonia)
* CC(=C=O)CBr.CC(N)=O, barrier 48.1 ± 0.7 kcal/mol; reaction energy 0.4 ± 0.7 kcal/mol
* C/C=C/Br.CC(N)=O.[C-]#[O+], barrier 58.5 ± 0.8 kcal/mol; reaction energy 2.4 ± 0.7 kcal/mol
* C=C(N)C(=O)/C(C)=C\Br.O, barrier 67.7 ± 0.7 kcal/mol; reaction energy 12.6 ± 0.7 kcal/mol  (loss of water)
* C[C@]1(O)N[C@](C)(CBr)C1=O, barrier 71.2 ± 0.7 kcal/mol; reaction energy 4.4 ± 0.7 kcal/mol